Calculated reactions, lowest barriers found (electronic energies, gas phase; products apart; from a machine-learned potential, ±2 kJ/mol)

product, barrier, reaction energy (kJ/mol)

**FC1=CCOCO1**
C=CC(=O)F.C=O	113	12  (retro-[4+2] cycloaddition)
F/C=C1/COCO1	546	47